Computed activation energies (electronic energies, gas phase; closed-shell steps only; machine-learned potential, ±0.6 kcal/mol)

reaction, barrier (kcal/mol)
C/C(S)=C(\C)OC(N)CN>>CC(=O)C(C)S.N=CCN,29.5
C[C@@]12CC(=O)[C@@H]1O[SiH2]O2>>CC1=CC(=O)C1O[SiH2]O,59.1
C[C@@]12CC(=O)[C@@H]1O[SiH2]O2>>C=C1CC(=O)C1O[SiH2]O,65.8
C[C@@]12CC(=O)[C@@H]1O[SiH2]O2>>C[C@@]12C=C(O)[C@@H]1O[SiH2]O2,79.8
O=CC(F)CCl>>C=CF.O=CCl,60.8
O=CC(F)CCl>>O=CC(Cl)CF,64.4
O=CC(F)CCl>>C=C(F)C=O.Cl,65.3
O=CC(F)CCl>>F.O=C/C=C\Cl,66.2
O=CC(F)CCl>>O/C=C(/F)CCl,71.0
O=CC(F)CCl>>F[C@@H]1O[C@@H]1CCl,74.7
O=CC(F)CCl>>F.O=C=CCCl,82.9
C=C(O)C1=C(S)CC1>>C/C(O)=C1/CCC1=S,20.9
C=C(O)C1=C(S)CC1>>C=C(O)C(=C)C(=C)S,37.6
C=C(O)C1=C(S)CC1>>C/C(O)=C1\CCC1=S,41.1
C=C(O)C1=C(S)CC1>>OC1=C2CCC2(S)C1,60.4
C=C(O)C1=C(S)CC1>>C/C(O)=C1\CC=C1S,77.5